Calculated relative energies of isomers, kcal/mol (gas phase, electronic energies; best shapes found; machine-learned potential, ±0.6 kcal/mol)

C=C(CCl)CC(=N)N < NC1CC(Cl)=CCN1 < NC1C/C(=C\Cl)CN1 < C=C(CCl)CNC=N < C=C(CC=N)C(N)Cl < N=CC/C(=C\Cl)CN
0.0, 0.2, 5.2, 8.1, 12.1, 14.7

---

C[C@@H]1OC[C@@H](Br)[C@H]1C=O < C/C=C1/[C@@H](Br)CO[C@@H]1O < C[C@@H]1OC[C@@H](Br)/C1=C\O < C/C=C(\C=O)C(Br)CO < C[C@@H]1OC[C@H](Br)/C1=C/O < C=C/C(=C\O)C(Br)CO < CC[C@@]1(C=O)OC[C@H]1Br
0.0, 1.9, 3.8, 5.6, 5.8, 13.3, 17.4

---

O[C@@]12CCO[C@]1(CF)COC2 < CCOC1(CF)COCC1=O < CCOC1(CF)COC=C1O
0.0, 10.4, 19.1

---

C[C@@H]1C[C@@](C)(N)CN1 < C=CCC(C)(N)CN < C[C@H]1C[C@](N)(CN)C1
0.0, 12.4, 14.2

---

CCC(C)(C)C(=O)SN < CCC(C)(SN)C(C)=O < CC1(C)CCC1(O)SN
0.0, 5.1, 21.1

---

C[SiH2]/C=C(\N)C(=O)SN < C[SiH2]/C=C1\NC1(O)SN < C[SiH2]/C=C(\[NH-])C(=O)[SH+]N
0.0, 46.1, 56.3